Calculated reactions, lowest barriers found (gas phase, electronic energies; products apart; machine-learned potential, ±0.5 kcal/mol)

**CN(/C=C\O)CN**
→ C[NH+](/C=C\[O-])CN: Ea = 15.9 kcal/mol   ΔE = +13.1 kcal/mol  ([1,4] hydrogen shift)
→ C/N=C\CO.C=N: Ea = 60.3 kcal/mol   ΔE = +24.7 kcal/mol